Isomers, calculated energies in kcal/mol (gas phase, no zero-point energy; best shapes found; machine-learned potential, ±0.7 kcal/mol)

C=C(C)/C(=C\COC)S(C)=O  0.0
C=CC/C(=C\COC)S(C)=O  4.4
COC/C=C(\C1CC1)S(C)=O  10.0
CO[CH-]/C=C(\C1CC1)[S+](C)O  29.8

---

C=C1CC[C@]2(Br)C[C@]12C  0.0
C#C/C(C)=C(\CC)CBr  22.4
C=C=C(C)C/C(Br)=C/C  23.7
C#C[C@@]1(C)C[C@@]1(Br)CC  31.9